Loss of methane, calculated barrier and reaction energy (electronic energies, gas phase; products apart; closed-shell steps only; machine-learned potential)

(barrier, reaction energy; kcal/mol)
CNC(C)/C(Br)=C\S>>C.CN/C=C(\Br)C=S  67.1 ± 0.6  6.4 ± 0.6
CO/C(OC[SiH3])=C(\C)F>>C.C/C(F)=C1/OC[SiH2]O1  70.7 ± 0.6  -35.7 ± 0.6
CC1CCCN/C1=C\CCl>>C.ClC/C=C1/C=CCCN1  83.4 ± 2.1  15.0 ± 0.7
CC(=O)N/C=C/C=O>>C.O=C=N/C=C/C=O  87.7 ± 0.6  19.6 ± 0.6